Easiest reactions found, calculated (gas phase, electronic energies; products apart; closed-shell steps only; from a machine-learned potential)

Start: C#CC(Cl)CCOC(F)(F)F
* C#C/C=C/COC(F)(F)F.Cl, energy change 15 ± 1 kcal/mol, Ea = 58 ± 1 kcal/mol  (loss of hydrogen chloride)
* C=C=CCl.C=COC(F)(F)F, energy change 27 ± 1 kcal/mol, Ea = 62 ± 1 kcal/mol
* C#CC(Cl)C=C.OC(F)(F)F, energy change 18 ± 1 kcal/mol, Ea = 68 ± 1 kcal/mol
* FC(F)(F)OCCC1C=C1Cl, energy change 19 ± 1 kcal/mol, Ea = 70 ± 2 kcal/mol
* C#CCC(Cl)COC(F)(F)F, energy change -2 ± 1 kcal/mol, Ea = 78 ± 1 kcal/mol
* FC(F)(F)O/C=C1\CCC1Cl, energy change -9 ± 1 kcal/mol, Ea = 93 ± 1 kcal/mol
* C=C(Cl)/C=C/COC(F)(F)F, energy change -17 ± 1 kcal/mol, Ea = 105 ± 1 kcal/mol
* C#CC(Cl)CC=O.FC(F)F, energy change 18 ± 1 kcal/mol, Ea = 111 ± 2 kcal/mol